[1,3] hydrogen shift, calculated (gas phase, no zero-point energy; closed-shell steps only; machine-learned potential)

(barrier; kcal/mol)
C=C(N)OC(C)(O)CN>>CC(=N)OC(C)(O)CN  62.1 ± 0.6
C/C(O)=C\C=N>>CC(O)=C=CN  63.9 ± 0.4
COC(F)C(=O)OCN>>CO/C(F)=C(\O)OCN  78.2 ± 0.6
CC/C(O)=C(/N)NC>>CCC(O)/C(N)=N/C  55.3 ± 0.6
C=C1CC[C@]2(C)O[C@H](S1)C2=S>>C=C1CCC2(C)OC(=C2S)S1  76.3 ± 0.8
C[C@H]1CN[Si@H](C)N1S>>[CH2-][SiH]1NCC(C)[NH+]1S  70.0 ± 0.6
C=CCC(C)C(=O)S>>C=CCC(C)C(O)=S  31.4 ± 0.6
NC(F)=C=C=O>>N=C(F)C=C=O  45.0 ± 0.4
CC(N)C(=O)OCN>>C/C(N)=C(/O)OCN  86.5 ± 0.6
COCC(CC(C)=O)OC>>C=C(O)CC(COC)OC  70.2 ± 0.4
O=C(C=S)C1(O)CC1>>OC(=C=S)C1(O)CC1  64.0 ± 2.1
O=C(S)NCCS>>OC(=S)NCCS  29.4 ± 0.5
COC(=O)C/C(N)=N\S>>COC(=O)CC(=N)NS  45.5 ± 0.6
C/C=C(/S)[C@H](S)[C@@H](C)O>>CCC(=S)[C@H](S)[C@@H](C)O  55.8 ± 0.6
CO[C@H]1OC(=O)[C@H](C)S1>>COC1OC(O)=C(C)S1  80.5 ± 0.6